Calculated barriers for different R in [R]CC(=O)O with nitrone ([3+2] cycloaddition) (electronic energies, gas phase; relative to separate molecules; lowest routes found; ±0.8 kcal/mol)

R = carboxymethyl: C=[N+](C)[O-].O=C(O)CCC(=O)O → CN1COC(O)(CCC(=O)O)O1

| R | barrier (kcal/mol) | reaction energy (kcal/mol) |
|---|---|---|
| 2-thienyl | 15.2 | -9.2 |
| isopropyl | 19.7 | -5.3 |
| vinyl | 18.2 | -7.7 |
| methoxymethyl | 19.2 | -5.6 |
| amino | 17.0 | -7.5 |
| carboxymethyl | 17.6 | -7.4 |
| fluoromethyl | 19.4 | -5.9 |